Calculated relative energies of isomers, eV (gas phase, no zero-point energy; best shapes found; from a machine-learned potential, ±0.03 eV)

isomer,energy
O=C(CCF)C1CSCO1,0.00
O/C(CCF)=C1/CSCO1,0.28
C=C1OCSC1(O)CCF,0.35
C=COCSC(=O)CCF,0.43
C=C(OCS)C(=O)CCF,0.57

isomer,energy
C/N=C(/SC)C(C)(C)C=O,0.00
C=N/C(SC)=C(/C)C(C)O,0.31
CSC1=C(C)C(C)ON1C,1.37

isomer,energy
C=CC(=C=O)/N=C/CC,0.00
C=C/C(C=O)=N/C1CC1,0.39
C=C/C(=C/O)N=C1CC1,0.90
C=C/C(=C/[O-])[NH+]=C1CC1,1.26

isomer,energy
CC1=C/C(=C(\S)CS)CS1,0.00
C=C(CC(C)=S)C(=S)CS,0.85
C=C(CC(C)=S)C1(S)CS1,1.03